Computed reactions, easiest found (gas phase, electronic energies; products apart; closed-shell steps only)

{"reactant": "CCC(C)C(SC)=C(C)C", "reactions_kj_mol": [{"product": "C/C=C(\\SC)C(C)C.C=C", "barrier": 254, "reaction_energy": 111, "error": 3, "type": "loss of ethylene"}, {"product": "C.C=C(C)C(=S)C(C)CC", "barrier": 297, "reaction_energy": 56, "error": 3, "type": "loss of methane"}, {"product": "CS[C@@]1(C(C)C)CC[C@H]1C", "barrier": 428, "reaction_energy": 25, "error": 3}]}

{"reactant": "C/C(Cc1ccccc1)=[O+]\\[B-](F)(F)F", "reactions_kj_mol": [{"product": "CC(/C=C1/C=CC=CC1)=[O+]\\[B-](F)(F)F", "barrier": 276, "reaction_energy": 91, "error": 5}, {"product": "C=C(O)Cc1ccccc1.FB(F)F", "barrier": 329, "reaction_energy": 102, "error": 4}]}

{"reactant": "C/N=C(\\C)C(C)C(=N)N", "reactions_kj_mol": [{"product": "CN/C(C)=C(/C)C(=N)N", "barrier": 243, "reaction_energy": 4, "error": 3, "type": "[1,3] hydrogen shift"}, {"product": "C/N=C(\\C)C(C)=C(N)N", "barrier": 259, "reaction_energy": 14, "error": 3, "type": "[1,3] hydrogen shift"}, {"product": "C=N[C@@]1(C)[C@H](C)C1(N)N", "barrier": 264, "reaction_energy": 107, "error": 3}, {"product": "C/N=C(\\C)C(C)C#N.N", "barrier": 274, "reaction_energy": 45, "error": 3, "type": "loss of ammonia"}, {"product": "CC/C(C)=N/C.N=C=N", "barrier": 420, "reaction_energy": 100, "error": 3}, {"product": "C/N=C(\\C)C(C)/N=C/N", "barrier": 449, "reaction_energy": 34, "error": 9}]}

{"reactant": "CN[C@@H]1CO[C@H]1N=O", "reactions_kj_mol": [{"product": "CNC1COC=[N+]1[O-]", "barrier": 131, "reaction_energy": -96, "error": 2, "type": "[1,2] shift of a group"}, {"product": "CNC1CO/C1=N/O", "barrier": 250, "reaction_energy": -80, "error": 2, "type": "[1,3] hydrogen shift"}, {"product": "C/N=C/C(N=O)OC", "barrier": 403, "reaction_energy": -17, "error": 2}]}

{"reactant": "CC1=C(Cl)S[C@@H](C)[C@@H]1C", "reactions_kj_mol": [{"product": "C[C@@H]1[C@H](C)[C@@]1(C)C(=S)Cl", "barrier": 262, "reaction_energy": 93, "error": 9, "type": "[1,3] shift of a group"}, {"product": "C=CC(C)/C(C)=C(\\S)Cl", "barrier": 264, "reaction_energy": 102, "error": 3}, {"product": "C=C[C@H](C)[C@H](C)C(=S)Cl", "barrier": 289, "reaction_energy": 83, "error": 3}, {"product": "CC/C(C)=C(/C)C(=S)Cl", "barrier": 303, "reaction_energy": 74, "error": 3}, {"product": "C/C(=C/C(C)C)C(=S)Cl", "barrier": 320, "reaction_energy": 70, "error": 3}, {"product": "C/C=C(/C)C(C)C(=S)Cl", "barrier": 335, "reaction_energy": 71, "error": 3}]}

{"reactant": "CC1=C([BH2-]/[N+](C)=N/C(=N)O)CC1", "reactions_kj_mol": [{"product": "C=C(C)C(=C)[BH2-]/[N+](C)=N/C(=N)O", "barrier": 155, "reaction_energy": -33, "error": 4, "type": "ring opening"}, {"product": "C=[N+]([BH2-]C1=C(C)CC1)N=C=N.O", "barrier": 249, "reaction_energy": 46, "error": 4, "type": "loss of water"}]}

{"reactant": "CC1NCC1(N)N", "reactions_kj_mol": [{"product": "CC1NCC1=N.N", "barrier": 253, "reaction_energy": 61, "error": 2, "type": "loss of ammonia"}, {"product": "CCNCC(=N)N", "barrier": 253, "reaction_energy": -69, "error": 9}, {"product": "C=CC(N)(N)CN", "barrier": 280, "reaction_energy": -20, "error": 2}, {"product": "CNC(C)C(=N)N", "barrier": 282, "reaction_energy": -73, "error": 2}, {"product": "CC1NC=C1N.N", "barrier": 322, "reaction_energy": 91, "error": 2, "type": "loss of ammonia"}, {"product": "C[C-]1NCC1(N)[NH3+]", "barrier": 322, "reaction_energy": 317, "error": 2, "type": "[1,3] hydrogen shift"}]}

{"reactant": "C/C(N)=C(/C#N)CF", "reactions_kj_mol": [{"product": "C=C(N)C(=C)C#N.F", "barrier": 195, "reaction_energy": 71, "error": 3, "type": "loss of hydrogen fluoride"}, {"product": "CC(=N)C(=C=N)CF", "barrier": 214, "reaction_energy": 109, "error": 2, "type": "[1,5] hydrogen shift"}, {"product": "[C-]#[N+]/C(CF)=C(/C)N", "barrier": 246, "reaction_energy": 101, "error": 2, "type": "[1,2] shift of a group"}, {"product": "C=C([NH3+])[C-](C#N)CF", "barrier": 320, "reaction_energy": 200, "error": 2, "type": "[1,3] hydrogen shift"}, {"product": "C=C(N)C(=C=N)CF", "barrier": 373, "reaction_energy": 129, "error": 3, "type": "[1,5] hydrogen shift"}]}

{"reactant": "CN/C(O)=C(\\C)CS", "reactions_kj_mol": [{"product": "C=C(C)C(=O)NC.S", "barrier": 75, "reaction_energy": -22, "error": 2, "type": "loss of hydrogen sulfide"}, {"product": "C=C(C)/C(O)=N/C.S", "barrier": 154, "reaction_energy": 35, "error": 2, "type": "loss of hydrogen sulfide"}, {"product": "C/N=C(\\O)C(C)CS", "barrier": 253, "reaction_energy": -44, "error": 2, "type": "[1,3] hydrogen shift"}, {"product": "CN[C@@H](O)[C@]1(C)CS1", "barrier": 270, "reaction_energy": -8, "error": 2}]}

{"reactant": "CC(=O)/C(=N\\N)C(N)N", "reactions_kj_mol": [{"product": "C/C(O)=C(/N=N)C(N)N", "barrier": 58, "reaction_energy": 47, "error": 3, "type": "[1,5] hydrogen shift"}, {"product": "CC(O)=C=NN.N=CN", "barrier": 218, "reaction_energy": 181, "error": 3}, {"product": "CC(=O)/C(C=N)=N\\N.N", "barrier": 228, "reaction_energy": 42, "error": 3, "type": "loss of ammonia"}, {"product": "C=C(O)/C(=N\\N)C(N)N", "barrier": 286, "reaction_energy": 34, "error": 3, "type": "[1,3] hydrogen shift"}, {"product": "C.N=NC(=C=O)C(N)N", "barrier": 317, "reaction_energy": 142, "error": 3, "type": "loss of methane"}]}

{"reactant": "C=C=C(O)CC(C)O", "reactions_kj_mol": [{"product": "C=CC(=C)O.CC=O", "barrier": 145, "reaction_energy": -5, "error": 1, "type": "loss of acetaldehyde"}, {"product": "C=C[C@]1(O)C[C@@H](O)C1", "barrier": 217, "reaction_energy": -24, "error": 9}, {"product": "C=C=C(O)CC=C.O", "barrier": 305, "reaction_energy": 72, "error": 1, "type": "loss of water"}, {"product": "C.C=C=C(O)CC=O", "barrier": 365, "reaction_energy": 60, "error": 1, "type": "loss of methane"}, {"product": "C=C=C(C)O.CC=O", "barrier": 379, "reaction_energy": 61, "error": 1, "type": "loss of acetaldehyde"}, {"product": "C=C=C=O.CC(C)O", "barrier": 410, "reaction_energy": 87, "error": 1}]}

{"reactant": "CC#C/C(N)=C(\\COC)NCl", "reactions_kj_mol": [{"product": "CC#CC(=N)C(=N)COC.Cl", "barrier": 16, "reaction_energy": -52, "error": 3, "type": "loss of hydrogen chloride"}, {"product": "C=C=[C-]/C([NH3+])=C(\\COC)NCl", "barrier": 312, "reaction_energy": 284, "error": 3, "type": "[1,5] hydrogen shift"}, {"product": "CC#C[C@]1(N)[C@H](NCl)[C@@H]1OC", "barrier": 339, "reaction_energy": 74, "error": 3}]}